Isomers, calculated energies in kcal/mol (gas phase, no zero-point energy; best shapes found; ±0.6 kcal/mol)

isomer,energy
CCC1COCC1=N,0.0
C=C/C=C(\N)COC,16.5
C/C=C\C(=N)COC,17.4
CC=C=C(N)COC,33.5
C=C[C@H]1N[C@@H]1COC,36.0